Lowest calculated barriers found (gas phase, no zero-point energy; products apart; closed-shell steps only)

**C=C(C)/C(CC)=N/C**
1. CCC1=C(C)CN1C; activation energy 48 ± 1 kcal/mol; ΔE = 16 ± 1 kcal/mol
2. C.C=NC(=C)C(=C)C; activation energy 83 ± 1 kcal/mol; ΔE = 21 ± 1 kcal/mol
3. C=C(C)C1(NC)CC1; activation energy 90 ± 2 kcal/mol; ΔE = 15 ± 1 kcal/mol

---

**C[C@H]1NCC(=N)[C@@]1(F)Br**
1. C[C@]1(Br)NCC(=N)[C@H]1F; activation energy 57 ± 1 kcal/mol; ΔE = -5 ± 1 kcal/mol
2. CC1=C(Br)C(=N)CN1.F; activation energy 65 ± 1 kcal/mol; ΔE = 0 ± 1 kcal/mol
3. C/C=N\C/C(N)=C(/F)Br; activation energy 67 ± 1 kcal/mol; ΔE = 19 ± 1 kcal/mol
4. C=CNC/C(N)=C(\F)Br; activation energy 69 ± 1 kcal/mol; ΔE = 22 ± 1 kcal/mol
5. C[C@H]1NC=C(N)[C@@]1(F)Br; activation energy 80 ± 1 kcal/mol; ΔE = 0 ± 1 kcal/mol
6. C[C@]1(Br)C(=N)CN[C@H]1F; activation energy 82 ± 1 kcal/mol; ΔE = -6 ± 1 kcal/mol
7. C=C(N)C(F)(Br)C(C)=N; activation energy 87 ± 2 kcal/mol; ΔE = 7 ± 1 kcal/mol
8. C[C@H]1N2C[C@@]2(N)[C@@]1(F)Br; activation energy 87 ± 1 kcal/mol; ΔE = 29 ± 1 kcal/mol

---

**C[Si@H]1C=N[C@H](C#N)O1**
1. C#N.C[si]1cnco1; activation energy 59 ± 1 kcal/mol; ΔE = 36 ± 1 kcal/mol
2. C[Si](=O)C/N=C\C#N; activation energy 59 ± 1 kcal/mol; ΔE = 16 ± 1 kcal/mol
3. C[SiH]1[CH-][NH+]=C(C#N)O1; activation energy 61 ± 1 kcal/mol; ΔE = 19 ± 1 kcal/mol
4. C#N.C/[SiH]=[O+]/[CH-]C#N; activation energy 72 ± 2 kcal/mol; ΔE = 72 ± 2 kcal/mol
5. C.N#Cc1nc[siH]o1; activation energy 78 ± 1 kcal/mol; ΔE = 41 ± 1 kcal/mol

---

**NN1CCC(O)O1**
1. N=NCCC=O.O; activation energy 27 ± 1 kcal/mol; ΔE = -10 ± 1 kcal/mol
2. N=NCCC(O)O; activation energy 32 ± 1 kcal/mol; ΔE = -21 ± 1 kcal/mol
3. NN(O)CCC=O; activation energy 43 ± 1 kcal/mol; ΔE = 8 ± 1 kcal/mol
4. N/N=C/CC(O)O; activation energy 51 ± 1 kcal/mol; ΔE = -28 ± 1 kcal/mol

---

**C=C(N)C(=O)SC**
1. CC1(N)CSC1=O; activation energy 55 ± 1 kcal/mol; ΔE = -4 ± 1 kcal/mol
2. CSC1(O)CC1=N; activation energy 60 ± 1 kcal/mol; ΔE = 44 ± 1 kcal/mol
3. C=S.CC(N)=C=O; activation energy 60 ± 1 kcal/mol; ΔE = 50 ± 1 kcal/mol
4. CSC1=C(N)CO1; activation energy 64 ± 1 kcal/mol; ΔE = 40 ± 1 kcal/mol
5. CSC(=O)C(C)=N; activation energy 70 ± 1 kcal/mol; ΔE = -1 ± 1 kcal/mol

---

**CC(NN)OF**
1. CC(F)ONN; activation energy 32 ± 1 kcal/mol; ΔE = -45 ± 1 kcal/mol
2. COC(F)NN; activation energy 37 ± 1 kcal/mol; ΔE = -71 ± 1 kcal/mol
3. CC(=O)NN.F; activation energy 40 ± 2 kcal/mol; ΔE = -90 ± 1 kcal/mol
4. C/C=N\N.OF; activation energy 43 ± 1 kcal/mol; ΔE = 16 ± 1 kcal/mol
5. C/C=N/N.OF; activation energy 46 ± 1 kcal/mol; ΔE = 16 ± 1 kcal/mol